Calculated reactions (gas phase, no zero-point energy; relative to the pair in contact; products in contact; closed-shell steps only; ±0.6 kcal/mol)

CC(C)[CH2:1]S(=O)(=O)F.[Cl-:2]>>CC(C)[CH:1]=S(=O)([O-])F.[ClH:2]
broken C1–H3; formed Cl2–H3
Ea = 73.3 kcal/mol; ΔE = 30.5 kcal/mol